[R]C=C with phenol (addition): computed barriers against R (gas phase, electronic energies; relative to separate molecules; lowest routes found; from a machine-learned potential)

R = amino: C=CN.Oc1ccccc1 → C[C@@H](N)[C@H]1C=CC=CC1=O

barrier, kcal/mol
C=CN.Oc1ccccc1 → C[C@@H](N)[C@H]1C=CC=CC1=O: 20.5 ± 0.7
C=CSC.Oc1ccccc1 → CS[C@@H](C)[C@@H]1C=CC=CC1=O: 31.3 ± 0.8
C=CC1CO1.Oc1ccccc1 → C[C@@H]([C@H]1CO1)[C@H]1C=CC=CC1=O: 33.4 ± 0.5
C=CCF.Oc1ccccc1 → C[C@@H](CF)[C@H]1C=CC=CC1=O: 33.8 ± 0.8
C=C.Oc1ccccc1 → CCC1C=CC=CC1=O: 34.2 ± 0.4